Computed reactions, easiest found (gas phase, no zero-point energy; closed-shell steps only; machine-learned potential, ±0.7 kcal/mol)

reactant: C=C1B[C@H]2[C@@H](N1)[C@H]2[Si@H](C)O
product: C=C1BCC(/C=[Si](\C)O)N1
reaction energy: 16 kcal/mol
barrier: 65 kcal/mol

reactant: C=C1B[C@H]2[C@@H](N1)[C@H]2[Si@H](C)O
product: CC1=N[C@@H]2[C@H](B1)[C@@H]2[Si@H](C)O
reaction energy: -2 kcal/mol
barrier: 68 kcal/mol

reactant: C=C1B[C@H]2[C@@H](N1)[C@H]2[Si@H](C)O
product: C[SiH]1CC2=[NH+]C3CC3[BH-]2O1
reaction energy: -24 kcal/mol
barrier: 74 kcal/mol

reactant: C=C1B[C@H]2[C@@H](N1)[C@H]2[Si@H](C)O
product: C[Si@@H]1OCC2=[NH+][C@@H]3[C@H]([BH2-]2)[C@@H]31
reaction energy: 23 kcal/mol
barrier: 76 kcal/mol

reactant: C=C1B[C@H]2[C@@H](N1)[C@H]2[Si@H](C)O
product: C=C1B[C@H](C[Si@H](C)O)C=N1
reaction energy: -6 kcal/mol
barrier: 82 kcal/mol